Calculated relative energies of isomers, kcal/mol (gas phase, electronic energies; best shapes found; machine-learned potential)

| isomer | energy |
|---|---|
| C[C@]12CC[C@](F)(C1)OC2 | 0.0 |
| C=C1CCC(C)(F)OC1 | 4.2 ± 0.6 |
| C=C(CF)CCC(C)=O | 13.0 ± 0.6 |
| C=C(C=O)CCC(C)F | 13.2 ± 0.6 |
| C=C(CO)C/C=C(/C)F | 26.7 ± 0.6 |
| C=C(CO)C/C=C(\C)F | 27.5 ± 0.6 |
| C=C(F)CCC(=C)CO | 29.1 ± 0.6 |

---

| isomer | energy |
|---|---|
| C/C1=N\CCOC(=N)CC1 | 0.0 |
| CC1(/N=C/CO)CCC1=N | 11.4 ± 0.7 |
| CC(CCC#N)N1CCO1 | 36.7 ± 0.7 |
| CC1(N2CCO2)CCC1=N | 56.7 ± 0.7 |

---

| isomer | energy |
|---|---|
| C/N=C/C(F)=C=N | 0.0 |
| CN(F)/C=C/C#N | 10.2 ± 0.5 |
| CN1C(=C=N)C1F | 22.0 ± 0.5 |
| CN1C=C1C(=N)F | 32.6 ± 0.5 |
| CN(F)C=C=C=N | 47.7 ± 0.5 |

---

| isomer | energy |
|---|---|
| C[C@H]1C[C@H]2C=N[C@]1(C)N2 | 0.0 |
| C/C=C/C1CN=C(C)N1 | 0.7 ± 0.6 |
| CC(=N)N1CC=CC1C | 2.5 ± 0.6 |
| C=N[C@]1(C)NC=C[C@@H]1C | 14.9 ± 0.7 |
| C/C=C/C1CN1C(C)=N | 27.9 ± 0.6 |
| C=C1N[C@H]2CN1[C@H]2CC | 40.4 ± 0.6 |

---

| isomer | energy |
|---|---|
| CN1CNCSSC1(C)C | 0.0 |
| CN(CNC=S)C(C)(C)S | 4.5 ± 0.7 |
| C=NCSSC(C)(C)NC | 9.3 ± 0.7 |
| C=NCN(C)C(C)(C)SS | 17.3 ± 0.7 |
| [CH2-][NH+](C)C(C)(C)SSC=N | 66.8 ± 0.7 |

---

| isomer | energy |
|---|---|
| C[C@]1(CO)[C@@H](F)S[C@]1(N)CN | 0.0 |
| C[C@@](CO)(C(=N)CN)[C@@H](F)S | 6.0 ± 0.8 |
| C[C@]1(CO)[C@@H](F)[NH2+][C@@]1([S-])CN | 25.8 ± 0.8 |

---

| isomer | energy |
|---|---|
| CC1(C)C(=O)C(=O)N1S | 0.0 |
| C=C(C)N(S)C(O)=C=O | 39.0 ± 0.6 |
| CC(C)=[N+](S)C([O-])=C=O | 55.0 ± 2.1 |

---

| isomer | energy |
|---|---|
| C=C/C(N=C=O)=C(/C)Br | 0.0 |
| C=C(Br)/C(=C/C)N=C=O | 1.1 ± 0.6 |
| CC1CC(Br)=C1N=C=O | 6.4 ± 0.6 |
| C=C(Br)C1(N=C=O)CC1 | 13.4 ± 0.6 |
| C=C(Br)C1=NC(=O)C1C | 18.3 ± 0.6 |
| C=C/C(=N\C=O)C(=C)Br | 22.8 ± 0.6 |

---

| isomer | energy |
|---|---|
| CCCN1CCCCC1=O | 0.0 |
| CCCCN1CC(C)C1=O | 17.8 ± 0.7 |
| CC1CNCCCCC1=O | 18.9 ± 0.7 |
| C[C@H]1CN2CCCC[C@@]12O | 27.1 ± 0.7 |

---

| isomer | energy |
|---|---|
| CNC1(C)CC(F)=CO1 | 0.0 |
| C=C(C/C(F)=C\O)NC | 7.1 ± 0.7 |
| CN[C@]1(C)C[C@@]1(F)C=O | 10.7 ± 0.7 |